Lowest calculated barriers found (electronic energies, gas phase; reactants and products apart; closed-shell steps only)

{"reactant": "CC1=CC(=O)OC1=O.c1ccncc1", "reactions_kcal_mol": [{"product": "C[C@]12C(=O)OC(=O)[C@H]1[C@H]1C=C[C@@H]2N=C1", "barrier": 26.4, "reaction_energy": -3.7, "error": 1.0, "type": "[4+2] cycloaddition"}, {"product": "C=C1C(=O)OC(=O)[C@H]1[C@@H]1C=CN=CC1", "barrier": 52.6, "reaction_energy": 13.9, "error": 1.0, "type": "addition"}]}

{"reactant": "C=CC(=C)OC.O=C1C=C(C2CO2)C(=O)O1", "reactions_kcal_mol": [{"product": "COC1=CC[C@H]2C(=O)OC(=O)[C@@]2([C@@H]2CO2)C1", "barrier": 13.7, "reaction_energy": -42.6, "error": 0.6, "type": "[4+2] cycloaddition"}]}

{"reactant": "N=NC=C1CCC1", "reactions_kcal_mol": [{"product": "C1=NNC12CCC2", "barrier": 49.0, "reaction_energy": 7.6, "error": 0.5, "type": "ring closure (ring of 4)"}, {"product": "C1=NNCC12CC2", "barrier": 72.9, "reaction_energy": -14.7, "error": 0.5}, {"product": "N/N=C\\C1=CCC1", "barrier": 83.1, "reaction_energy": -3.1, "error": 2.1, "type": "[1,5] hydrogen shift"}, {"product": "N/N=C/[C@@]12C[C@@H]1C2", "barrier": 99.7, "reaction_energy": 14.8, "error": 0.5}]}

{"reactant": "CC(=O)CC1=CC(=O)OC1=O.S", "reactions_kcal_mol": [{"product": "CC(=O)CC1=CC(O)(S)OC1=O", "barrier": 37.5, "reaction_energy": 0.0, "error": 0.8, "type": "addition"}, {"product": "CC(=O)CC1=CC(=O)OC1(O)S", "barrier": 37.9, "reaction_energy": -1.0, "error": 0.9, "type": "addition"}, {"product": "CC(O)(S)CC1=CC(=O)OC1=O", "barrier": 41.5, "reaction_energy": -9.2, "error": 0.8, "type": "addition"}, {"product": "CC(=O)C/C(=C/C(=O)O)C(=O)S", "barrier": 55.4, "reaction_energy": -0.4, "error": 0.9}, {"product": "CC(=O)C[C@H]1C(=O)OC(=O)[C@@H]1S", "barrier": 56.9, "reaction_energy": -17.2, "error": 0.9, "type": "addition"}, {"product": "CC(=O)C/C(C=O)=C/C(=O)OS", "barrier": 97.1, "reaction_energy": 28.2, "error": 0.8}]}

{"reactant": "C=CS/C=C/S.F/C=C1/CC1S", "reactions_kcal_mol": [{"product": "C=CS[C@H](C=S)[C@@H](F)[C@H]1C[C@H]1S", "barrier": 18.0, "reaction_energy": -39.1, "error": 0.8, "type": "addition"}]}

{"reactant": "Br.O=C1C=C(c2ccc(F)cc2)C(=O)O1", "reactions_kcal_mol": [{"product": "O=C1C=C(c2ccc(F)cc2)C(O)(Br)O1", "barrier": 23.4, "reaction_energy": -0.1, "error": 1.1, "type": "addition"}, {"product": "O=C(O)/C=C(\\C(=O)Br)c1ccc(F)cc1", "barrier": 30.9, "reaction_energy": 0.4, "error": 1.1}, {"product": "O=C1C=C(C2=CCC(F)(Br)C=C2)C(=O)O1", "barrier": 46.1, "reaction_energy": 11.7, "error": 1.1, "type": "addition"}, {"product": "O=C1C=C(C2(Br)C=CC(F)=CC2)C(=O)O1", "barrier": 46.5, "reaction_energy": 18.4, "error": 2.3, "type": "addition"}, {"product": "O=C1C=C(C2=CC=C(F)C(Br)C2)C(=O)O1", "barrier": 47.8, "reaction_energy": 10.0, "error": 1.1, "type": "addition"}, {"product": "O=C1OC(=O)[C@H](c2ccc(F)cc2)[C@H]1Br", "barrier": 48.9, "reaction_energy": -8.2, "error": 1.1, "type": "addition"}]}

{"reactant": "CC(C)/C(N)=C1/CN1", "reactions_kcal_mol": [{"product": "CN=C=C(N)C(C)C", "barrier": 59.1, "reaction_energy": -9.9, "error": 0.6}, {"product": "CC(C)[C@]1(N)[C@H]2CN21", "barrier": 61.2, "reaction_energy": 4.4, "error": 0.7}, {"product": "CC(C)/C(N)=C\\C=N", "barrier": 67.5, "reaction_energy": -31.8, "error": 2.1}, {"product": "C.C/C=C(/N)C1=NC1", "barrier": 74.9, "reaction_energy": 9.9, "error": 0.6, "type": "loss of methane"}]}

{"reactant": "C=CC=C.CC1=CC(=O)OC1=O", "reactions_kcal_mol": [{"product": "C[C@]12CC=CC[C@H]1C(=O)OC2=O", "barrier": 18.3, "reaction_energy": -39.3, "error": 0.5, "type": "[4+2] cycloaddition"}, {"product": "CC1=CC(=O)OC12CC=CCO2", "barrier": 30.9, "reaction_energy": -16.4, "error": 0.5, "type": "[4+2] cycloaddition"}, {"product": "C=C=CC[C@H]1C(=O)OC(=O)[C@@H]1C", "barrier": 40.4, "reaction_energy": -7.2, "error": 0.5, "type": "addition"}, {"product": "C=C=CCC1(C)CC(=O)OC1=O", "barrier": 41.4, "reaction_energy": -8.3, "error": 0.5, "type": "addition"}, {"product": "C=C1C(=O)OC(=O)C1C/C=C\\C", "barrier": 46.7, "reaction_energy": -18.6, "error": 2.1, "type": "addition"}, {"product": "C=C[C@H]1C[C@@]2(C)C=C(OC2=O)O1", "barrier": 59.6, "reaction_energy": 50.4, "error": 0.5, "type": "[4+2] cycloaddition"}, {"product": "C=C[C@H]1C[C@]2(C)C=C(OC2=O)O1", "barrier": 60.2, "reaction_energy": 52.6, "error": 0.5, "type": "[4+2] cycloaddition"}]}